Isomers, calculated energies in kcal/mol (gas phase, no zero-point energy; best shapes found; from a machine-learned potential, ±0.7 kcal/mol)

isomer,energy
C=C(SC)C(=O)C(=O)C(=O)Br,0.0
C=C1SCC1(O)C(=O)C(=O)Br,1.0
C[C@]12O[C@@]1(C(=O)C(=O)Br)CS2,15.2
C=C1SC[C@]12O[C@@]2(O)C(=O)Br,15.7
C=C1SC[C@]12O[C@](O)(Br)C2=O,16.0
O=C=C(Br)OCC1=C(O)CS1,41.3

---

isomer,energy
C[C@]1(O)CCC[C@H]1P,0.0
CCCC(P)C(C)=O,2.7
CC(=O)CCCCP,3.9
C[C@H]1[C@@H](O)CC[C@H]1P,6.3
C=C(O)C(P)CCC,15.2
CC(O)CCCC=P,17.9

---

isomer,energy
O=C(CF)OCCCNCO,0.0
OCNC1(CF)OCCCO1,9.3
OCCCO/C(CF)=N/CO,17.1
C=CCOC(O)(CF)NCO,19.5
OCCCO/C(=C\F)NCO,26.5

---

isomer,energy
C=C1C[C@@H](C=O)C[C@]1(C)SN,0.0
C=C1C=C(CO)CC1(C)SN,5.3
C=C1CC(CO)=CC1(C)SN,9.0
C=C1C[C@]2(CO2)C[C@]1(C)SN,20.2

---

isomer,energy
CC(CC(=O)SBr)C(=N)N,0.0
CCCC1(Br)ON=C(N)S1,35.1
C[C@H]1C[C@@]2(Br)ON[C@]1(N)S2,44.6
CCCC1(Br)ONC(=N)S1,45.6
C[C@H]1C[C@@](S)(Br)ONC1=N,46.3
CC1=C(N)NOC(S)(Br)C1,52.0
CC(CC(=S)Br)C(=[NH2+])N[O-],53.0
C[C@H]1C=C(Br)ON[C@]1(N)S,55.0

---

isomer,energy
CC1=C(S)C(=S)NCCO1,0.0
C/C=C(/S)C(=S)NCC=O,0.7
CC1OCCNC(=S)C1=S,4.2
C=CC(=S)C(=S)NCCO,7.8
CC1OCCN=C(S)C1=S,13.2
C=COC(C)C(=S)C(=N)S,23.2
C=NC(=S)C(=S)C(C)OC,32.7
CC(OCC=N)C(S)=C=S,32.9